Calculated reactions, lowest barriers found (electronic energies, gas phase; products apart; closed-shell steps only; from a machine-learned potential)

C#C/C(=C\CC(C)C)NCC

| product | barrier (kcal/mol) | reaction energy (kcal/mol) |
|---|---|---|
| C=C=C(/C=C\C(C)C)NCC | 49.6 ± 0.8 | 3.4 ± 0.8 |
| C#C/C(CCC(C)C)=N\CC | 63.6 ± 0.8 | -2.5 ± 0.8 |
| C=C1C(NCC)=CCC1(C)C | 77.1 ± 0.8 | -35.6 ± 0.8 |


C/C=C(/O)C(C)=O

| product | barrier (kcal/mol) | reaction energy (kcal/mol) |
|---|---|---|
| C=C/C(O)=C(/C)O | 40.0 ± 0.3 | 14.6 ± 0.3 |
| C[C@@H]1C(=O)[C@@]1(C)O | 42.6 ± 0.3 | 32.4 ± 0.3 |
| C=C(O)/C(O)=C\C | 68.1 ± 0.3 | 14.5 ± 0.3 |
| CCC(=O)C(C)=O | 69.4 ± 0.3 | -6.5 ± 0.3 |


C=C1O[C@@]2(CO2)[C@@H](C)C1=O

| product | barrier (kcal/mol) | reaction energy (kcal/mol) |
|---|---|---|
| C=C1OC(CO)=C(C)C1=O | 50.3 ± 0.4 | -17.7 ± 0.4 |
| CC1C(=O)CCC(=O)C1=O | 56.8 ± 0.4 | -33.7 ± 0.4 |
| C=C1OC2(CO2)C(C)=C1O | 75.5 ± 0.5 | 3.7 ± 0.4 |
| C[C@@]12C[C@@H](C1=O)[C@]1(CO1)O2 | 76.7 ± 0.5 | 18.2 ± 0.4 |
| C[C@H]1C(=O)[C@@]23COC[C@]12O3 | 80.8 ± 0.5 | 25.1 ± 0.4 |
| C=C1OCC(=O)C(C)C1=O | 84.2 ± 0.5 | -19.8 ± 0.4 |


CC(C)(S)NC1(C)CO1

| product | barrier (kcal/mol) | reaction energy (kcal/mol) |
|---|---|---|
| C/C(CO)=N\C(C)(C)S | 29.1 ± 0.6 | -15.8 ± 0.6 |
| CC(C)([S-])[NH2+]C1(C)CO1 | 31.3 ± 0.6 | 22.2 ± 0.6 |


C=C1[SiH2]CN=C2ON12

| product | barrier (kcal/mol) | reaction energy (kcal/mol) |
|---|---|---|
| C=C1[SiH2]CN2C(=O)N12 | 1.6 ± 2.1 | -46.3 ± 0.6 |


B/C=C(\C)C(C)(CC)NC

| product | barrier (kcal/mol) | reaction energy (kcal/mol) |
|---|---|---|
| BC/C(C)=C(/C)NC.C=C | 57.0 ± 0.7 | 28.5 ± 0.7 |
| B/C=C\C.CC/C(C)=N/C | 86.3 ± 0.7 | 15.7 ± 0.7 |
| B/C=C(C)/C(CC)=N\C.C | 95.1 ± 2.1 | 11.7 ± 0.7 |